Easiest reactions found, calculated (gas phase, no zero-point energy; products apart; closed-shell steps only; from a machine-learned potential, ±0.03 eV)

Reactions of Fc1ccc([C@@H]2C[C@H]2Br)cc1

| product | barrier (eV) | reaction energy (eV) |
|---|---|---|
| Br.Fc1ccc(C2=CC2)cc1 | 3.18 | 1.69 |
| C=C(Br)/C=C1/C=CC(F)=CC1 | 3.37 | 0.88 |
| FC12C=CC(=CC(Br)C1)C=C2 | 3.79 | 2.12 |
| F[C@H]1C=C[C@]2(C=C1)[C@@H]1C[C@@]12Br | 4.26 | 2.26 |